Isomers, calculated energies in kcal/mol (gas phase, electronic energies; best shapes found; ±0.6 kcal/mol)

isomer,energy
CCC(=O)C(C)(N)COC,0.0
CCC(=O)C(C)(CN)OC,0.3
C/C=C(\O)C(C)(CN)OC,8.5

isomer,energy
C=C1CC(NC)=C1O,0.0
C#C/C(O)=C(\C)NC,6.3
C=C=C(O)C(=C)NC,7.9
C=C=C([O-])/C(C)=[NH+]/C,14.5
C=CC1(O)C/C1=N\C,16.9

isomer,energy
C=CC(C)/C(C=O)=N/O,0.0
C=C/C(C)=C(\C=O)NO,4.3
C=C[C@@H](C)C1=NO[C@@H]1O,13.3
C[C@@H]1[C@@H](C)C1(C=O)N=O,14.7
C[C@@H]1[C@H](C)[C@]1(C=O)N=O,15.5
C[C@@H]1[C@H](C)[C@@]1(C=O)N=O,15.8
C=C[C@@H](C)[C@H](C=O)N=O,18.0
C/C=C/COC=C=NO,34.9

isomer,energy
CN=C1CC(N)(C(=N)CCl)C1,0.0
CC1=[N+](C)[N-]C(CCl)=C(N)C1,8.4
C=C1CC(N)=C(CCl)NN1C,10.1
C=C1[CH-]C(N)=C(CCl)N[NH+]1C,44.5